Computed reactions and their energies (electronic energies, gas phase; reactants and products apart; closed-shell steps only; ±0.6 kcal/mol)

reaction, reaction energy (kcal/mol)
C[C@@H]1[C@H](C)OP2N[C@@H]12 -> C[C@H]([C@H](C)O)[C@@H]1N=P1 | 35.1
C[C@@H]1[C@H](C)OP2N[C@@H]12 -> CC1=CP(N)OC1C | -20.8
C[C@@H]1[C@H](C)OP2N[C@@H]12 -> C[C@@H]1OPC(=N)[C@@H]1C | 0.8
C[C@@H]1[C@H](C)OP2N[C@@H]12 -> CC(=O)[C@@H](C)[C@@H]1NP1 | 18.4
CB1NCC1(Cl)Cl -> C=C(Cl)Cl.CB=N | 23.3
CB1NCC1(Cl)Cl -> C[BH-]1[NH+]=CC1(Cl)Cl | 28.6
CB1NCC1(Cl)Cl -> CB1NC1(Cl)CCl | 14.4
CB1NCC1(Cl)Cl -> CB=NCC(Cl)Cl | 1.6
CCC1CS1.OC1=CC1CBr -> CCC1CS1.O=C=CCCBr | -38.9
C[C@@H]1C[C@@]12NO2 -> C=CC.N=C=O | -69.8
CCC(C)(P)C(C)=N -> CC[C@@]1(C)P[C@@]1(C)N | 4.1
CCC(C)(P)C(C)=N -> CC[C@@]1(C)PN[C@@H]1C | 0.3
CCC(C)(P)C(C)=N -> CC[C@@]1(C)P[C@]1(C)N | 4.4
CCC(C)(P)C(C)=N -> C.CCC(=P)C(C)=N | 15.6
CCC(C)(P)C(C)=N -> CC#N.CCC(C)P | 5.8
CCC(C)(P)C(C)=N -> C.CCC(C)(P)C#N | 3.0
CC(=C=N)C(=O)Br -> CC(=C=O)C(=N)Br | 0.5
CC(=C=N)C(=O)Br -> CC1=C(Br)OC1=N | 24.0
CC(=C=N)C(=O)Br -> Br.CC(=C=O)C#N | 9.7
CC(=C=N)C(=O)Br -> C/C(C#N)=C(/O)Br | -4.2
CC(=C=N)C(=O)Br -> CC(C#N)C(=O)Br | -15.4
CC(=C=N)C(=O)Br -> CC1(C(=O)Br)C=N1 | 20.1
C#CC(N)(N)C(C)O -> C=C=C(N)N.CC=O | 12.9
C#CC(N)(N)C(C)O -> C=C=C(N)N.C=CO | 22.2
C#CC(N)(N)C(C)O -> C#CC(=N)C(C)O.N | 10.9
C#CC(N)(N)C(C)O -> C#CC(N)(N)C=C.O | 20.1
C#CC(N)(N)C(C)O -> C=C1OC(C)C1(N)N | -10.1
C#CC(N)(N)C(C)O -> CC1OC=CC1(N)N | -22.8
C#CC(N)(N)C(C)O -> C#CC(N)N.CC=O | 19.6
C=C=C(Cl)/C(C#N)=N/C -> C#C/C(Cl)=C(/C#N)NC | 1.7
C=C=C(Cl)/C(C#N)=N/C -> C=C=C(Cl)C(=C=N)N=C | 27.7
C=C=C(Cl)/C(C#N)=N/C -> C=C=C=C(C#N)N=C.Cl | 24.1